Computed barriers for different R in [R]C#C with 1,3-butadiene ([4+2] cycloaddition) (gas phase, no zero-point energy; relative to separate molecules; lowest routes found)

R = chloromethyl: C#CCCl.C=CC=C → ClCC1=CCC=CC1

| R | barrier (kcal/mol) | reaction energy (kcal/mol) |
|---|---|---|
| methyl | 25.9 ± 0.3 | -58.2 ± 0.3 |
| H | 23.8 ± 0.3 | -59.9 ± 0.3 |
| chloromethyl | 22.2 ± 0.6 | -63.1 ± 0.6 |
| methoxymethyl | 22.7 ± 0.4 | -61.3 ± 0.4 |
| oxiranyl | 22.6 ± 0.4 | -62.7 ± 0.4 |
| hydroxy | 24.3 ± 0.3 | -71.3 ± 0.3 |
| 2-hydroxyethyl | 24.8 ± 0.4 | -58.6 ± 0.4 |